Loss of water, calculated barrier (gas phase, electronic energies; closed-shell steps only; ±0.5 kcal/mol)

(barrier; kcal/mol)
- C=CCC(N)(O)OC → C=CCC(=N)OC.O: 49
- CC(N)C(C)(C)N(C)O → C=NC(C)(C)C(C)N.O: 57
- C/C=C(/S)CC(N)O → C/C=C(/S)CC=N.O: 59
- OCCCC(O)F → FC1CCCO1.O: 67
- C[O+]=C1C=CC(CO)C=C1 → C/[O+]=C1\C=C=CCC=C1.O: 91
- CC(F)CCCO → FC1CCCC1.O: 99